Calculated reactions, lowest barriers found (gas phase, no zero-point energy; ±0.4 kcal/mol)

reactant: OC1NC=C1Cl
product: N=C/C(Cl)=C/O
barrier: 19.3 kcal/mol
reaction energy: -22.8 kcal/mol

reactant: OC1NC=C1Cl
product: N/C=C(/Cl)C=O
barrier: 41.9 kcal/mol
reaction energy: -32.1 kcal/mol

reactant: OC1NC=C1Cl
product: O=CN/C=C/Cl
barrier: 48.3 kcal/mol
reaction energy: -32.8 kcal/mol

reactant: OC1NC=C1Cl
product: OC1=[NH+][CH-]C1Cl
barrier: 63.5 kcal/mol
reaction energy: +33.7 kcal/mol